Lowest calculated barriers found (gas phase, electronic energies; reactants and products apart)

# O=C(Br)N1OS1
- O=S=NC(=O)Br: activation energy 22 ± 2 kcal/mol, ΔE = -67 ± 1 kcal/mol
- O=C(Br)[N+](=O)[S-]: activation energy 25 ± 2 kcal/mol, ΔE = -20 ± 1 kcal/mol

# C/N=C\C=C(/[C@@H](C)Cl)[C@@H](C)Br
- C=N/C=C\[C@@H]([C@@H](C)Cl)[C@@H](C)Br: activation energy 39 ± 1 kcal/mol, ΔE = -1 ± 1 kcal/mol

# C=C[C@@H](S)OC[C@H](C)N
- C=CC=S.CC(N)CO: activation energy 40 ± 1 kcal/mol, ΔE = +10 ± 1 kcal/mol
- C/C=C\S.CC(N)C=O: activation energy 50 ± 1 kcal/mol, ΔE = +4 ± 1 kcal/mol
- C/C=C/S.CC(N)C=O: activation energy 51 ± 1 kcal/mol, ΔE = +4 ± 1 kcal/mol
- C=CCOC(S)C=C.N: activation energy 79 ± 1 kcal/mol, ΔE = +19 ± 1 kcal/mol

# CC1=C(O)SCCO1
- C=C.CC(=O)C(O)=S: activation energy 40 ± 1 kcal/mol, ΔE = +9 ± 1 kcal/mol
- CC(=C=O)OCCS: activation energy 59 ± 1 kcal/mol, ΔE = +23 ± 1 kcal/mol
- CC1OCCSC1=O: activation energy 59 ± 1 kcal/mol, ΔE = -14 ± 1 kcal/mol
- C=CO/C(C)=C(/O)S: activation energy 69 ± 2 kcal/mol, ΔE = +19 ± 1 kcal/mol
- C=COC(C)C(O)=S: activation energy 69 ± 1 kcal/mol, ΔE = +4 ± 1 kcal/mol

# C[C@@H]1O[Si@H]1C.OCCC(F)S
- CCO[Si@@H](C)OCC[C@@H](F)S: activation energy 14 ± 1 kcal/mol, ΔE = -69 ± 1 kcal/mol

# Cn1ccc(=O)o1.Fn1cccc1
- CN1OC(=O)[C@@H]2[C@H]1[C@@H]1C=C[C@H]2N1F: activation energy 22 ± 1 kcal/mol, ΔE = -12 ± 1 kcal/mol
- CN1C=C[C@@]2(O[C@@H]3C=C[C@H]2N3F)O1: activation energy 42 ± 1 kcal/mol, ΔE = +19 ± 1 kcal/mol
- O=c1ccn(CC2C=CCN2F)o1: activation energy 60 ± 1 kcal/mol, ΔE = -9 ± 1 kcal/mol
- CN1OC2=C[C@@H]1[C@H]1[C@H](C=CN1F)O2: activation energy 70 ± 1 kcal/mol, ΔE = +66 ± 1 kcal/mol
- CN1C=C=C(OC2CC=CN2F)O1: activation energy 73 ± 1 kcal/mol, ΔE = +49 ± 1 kcal/mol